Ring opening: 6 computed examples (electronic energies, gas phase; from a machine-learned potential, ±0.6 kcal/mol)

reaction energy in kcal/mol
- C#C[C@H]1C(=O)[C@]1(N)NC → C#C/C=C([O-])/C(N)=[NH+]/C: -28.5
- OC1=CC2(CC2)S1 → OC(=S)C=C1CC1: -10.7
- CC1=NC(=O)[C@H]1[C@@H](N)[C@H](C)N → C/C(=C/[C@@H](N)[C@H](C)N)N=C=O: -15.8
- C[C@]1(C#CCl)C(=O)[C@H]2N[C@H]21 → CC1(C#CCl)C=[NH+]C=C1[O-]: -9.5
- C[C@]1(N)N=C[C@]1(Cl)Br → C/C(N)=N/C=C(/Cl)Br: -13.9
- CC[C@]12O[C@H]1C=C2F → CCc1occc1F: -59.1